Loss of water, calculated (gas phase, no zero-point energy; products apart; closed-shell steps only)

reaction energy in kcal/mol
O=C1NC[C@H]2[C@H](Cl)P1N2O>>O.O=C1NCC23N=P12C3Cl  5.0 ± 0.7
CCCCC(O)NC>>CCCC/C=N/C.O  9.6 ± 0.6
CC(S)C1=NOCCN1O>>CC(S)C1=NOCC=N1.O  -24.9 ± 0.7
CC(PCC(N)(N)O)=C(N)N>>CC(PCC(=N)N)=C(N)N.O  7.4 ± 0.8
C[C@]1(O)C(S)=CC[C@@H]1Br>>CC1=C(Br)CC=C1S.O  11.8 ± 0.6
C[C@H]1SCC=C[C@@]1(O)F>>CC1=C(F)C=CCS1.O  15.6 ± 0.7
CC(=O)N(C)C(C)O>>C=CN(C)C(C)=O.O  14.1 ± 0.6
C=CCC(O)/C=C(/C)F>>C=C/C=C/C=C(/C)F.O  4.2 ± 0.6
C=C=C1[SiH](OC)CNC1(O)O>>C=C=C1C(=O)NC[SiH]1OC.O  -7.3 ± 0.8
C=NSC(C)(O)C#CC>>C=NSC(=C)C#CC.O  12.8 ± 0.6
C[C@H](N=O)[C@]1(O)CC[C@@H]1N>>C[C@H](N=O)C1=CC[C@@H]1N.O  20.1 ± 0.7
C=C(C)C1(O)CC1>>C=C(C)C1=CC1.O  33.2 ± 0.3
CC(O)([SiH3])C#CCO>>C=C([SiH3])C#CCO.O  6.8 ± 0.6
C[C@]1(O)C(S)=CC[C@@H]1Br>>CC1=C(S)C=CC1Br.O  13.1 ± 0.6
C/C(O)=C(\O)CS>>C=C=C(O)CS.O  31.1 ± 0.5